Computed reactant, transition state and product (electronic energies, gas phase; ±0.4 kcal/mol)

OC(F)C1=NC1 → CC#N.O=CF

Reactant (Å):
O 0.692 0.248 1.768
C 1.091 0.063 0.470
F 1.549 1.248 -0.070
C -0.028 -0.403 -0.394
N -0.316 -1.330 -1.184
C -1.388 -0.256 -0.871
H -0.119 0.765 1.772
H 1.913 -0.646 0.470
H -1.611 0.434 -1.674
H -2.219 -0.594 -0.268

Transition state (Å), 41.9 kcal/mol above it:
O 0.469 0.495 1.437
C 1.178 0.030 0.468
F 1.863 0.989 -0.264
C 0.064 -0.527 -0.597
N -0.134 -1.185 -1.580
C -1.314 0.012 -0.191
H -0.697 0.473 0.856
H 1.874 -0.773 0.699
H -1.701 0.772 -0.861
H -2.037 -0.757 0.051

Product (Å), at -45.0 kcal/mol:
O 1.055 0.995 1.017
C 2.011 0.585 0.460
F 3.224 1.113 0.656
C -0.726 -0.934 -0.734
N 0.182 -1.448 -1.231
C -1.851 -0.265 -0.094
H -1.481 0.310 0.750
H 2.059 -0.236 -0.257
H -2.330 0.406 -0.801
H -2.574 -0.998 0.249

Changing bonds at start, saddle and product (Å; atoms numbered as listed): O1-H7 0.96, 1.30, 2.64; C2-C4 1.49, 1.64, 3.35; N5-C6 1.55, 2.18, 2.61; C6-H7 3.11, 1.30, 1.09